Lowest calculated barriers found (electronic energies, gas phase; reactants and products apart; closed-shell steps only)

C=C=CC(O)(CNN)N(C)N

| product | reaction energy (kJ/mol) | barrier (kJ/mol) | kind |
|---|---|---|---|
| C=C=CC(=O)CNN.CNN | 53 ± 3 | 195 ± 3 |  |
| C=C=CC(O)(C=N)N(C)N.N | -44 ± 3 | 309 ± 3 | loss of ammonia |

CB1C=CC1=O.O=CO

| product | reaction energy (kJ/mol) | barrier (kJ/mol) | kind |
|---|---|---|---|
| C[B-]1(OC=O)C=CC1=[OH+] | -77 ± 3 | 32 ± 3 | addition |

CO/N=C1\NSCC1CO

| product | reaction energy (kJ/mol) | barrier (kJ/mol) | kind |
|---|---|---|---|
| CN1SCC(CO)/C1=N/O | 0 ± 3 | 270 ± 9 |  |
| C=C1CSN/C1=N\OC.O | 61 ± 3 | 282 ± 3 | loss of water |
| CONC1=C(CO)CSN1 | 81 ± 3 | 321 ± 3 | [1,3] hydrogen shift |

C=C(C)C1(C)NSN1C

| product | reaction energy (kJ/mol) | barrier (kJ/mol) | kind |
|---|---|---|---|
| C/N=S1/CC(C)=C(C)N1 | -21 ± 3 | 136 ± 9 | [2,3] sigmatropic shift |
| C=NC(C)(NS)C(=C)C | -55 ± 3 | 142 ± 9 |  |
| C=NSNC(C)=C(C)C | -87 ± 3 | 170 ± 3 |  |

CN(C)/C=C/CC#N.[CH2-][S+](C)C

| product | reaction energy (kJ/mol) | barrier (kJ/mol) | kind |
|---|---|---|---|
| CN(C)/C=C/CC(=N)[CH-][S+](C)C | -98 ± 4 | 196 ± 4 | addition |

C[C@H]1S[C@@H](CO)C1=N

| product | reaction energy (kJ/mol) | barrier (kJ/mol) | kind |
|---|---|---|---|
| CC=C=N.OCC=S | 160 ± 2 | 257 ± 2 | retro-[2+2] cycloaddition |
| C=CC(=N)C(S)CO | 26 ± 2 | 271 ± 9 |  |
| C[C@H]1S[C@H]2CO[C@@]12N | 48 ± 2 | 280 ± 2 |  |
| CC(C#N)SCCO | -27 ± 2 | 372 ± 2 |  |

CP[C@H]1CCC(=N)O[C@@H]1C

| product | reaction energy (kJ/mol) | barrier (kJ/mol) | kind |
|---|---|---|---|
| C/C=C(/CCC(N)=O)PC | -20 ± 3 | 244 ± 3 |  |
| CP[C@@H](CCC#N)[C@@H](C)O | 19 ± 3 | 249 ± 3 |  |
| C=CC(CCC(=N)O)PC | 41 ± 3 | 271 ± 3 |  |
| CP[C@H]1CC=C(N)O[C@@H]1C | 21 ± 3 | 288 ± 3 | [1,3] hydrogen shift |
| C/C=C(/CCC(=N)O)PC | 32 ± 3 | 288 ± 3 |  |
| CP[C@@H](CC=C=N)[C@@H](C)O | 135 ± 3 | 348 ± 3 |  |
| C[C@H]1OP(C)[C@H]1CCC=N | 46 ± 3 | 356 ± 3 |  |

C=C(F)C(C)=O

| product | reaction energy (kJ/mol) | barrier (kJ/mol) | kind |
|---|---|---|---|
| C=C(O)C(=C)F | 41 ± 2 | 293 ± 2 | [1,3] hydrogen shift |
| CC1(O)C=C1F | 201 ± 2 | 295 ± 2 |  |
| C#CC(C)=O.F | 122 ± 2 | 325 ± 2 | loss of hydrogen fluoride |
| O=C1CCC1F | 33 ± 2 | 363 ± 2 |  |